Isomers by computed energy, kJ/mol (electronic energies, gas phase; best shapes found; from a machine-learned potential, ±2 kJ/mol)

C=C1[C@H]2CC(F)=N[C@@H]12  0
C=C1[C@@H]2C=N[C@@]1(F)C2  41
C=C1[C@@H]2[C]N[C@@]1(F)C2  182